Calculated barriers for different R in [R][SiH2]Cl with methanol (gas phase, no zero-point energy; reactants and products apart; closed-shell steps only; lowest routes found; machine-learned potential, ±2 kJ/mol)

R = tert-butyl: CC(C)(C)[SiH2]Cl.CO → C.CC(C)(C)[SiH](O)Cl

R,barrier / kJ/mol,reaction energy / kJ/mol
methoxymethyl,252,-214
isopropyl,281,-216
hydroxymethyl,259,-211
tert-butyl,268,-217
chloromethyl,248,-216
difluoromethyl,248,-218
fluoro,252,-229
methoxy,282,-227
2-hydroxyethyl,255,-222
2-furyl,259,-216